Isomers by computed energy, kJ/mol (electronic energies, gas phase; best shapes found; machine-learned potential)

CNC(C)SC  0
CNCCSC  13 ± 2
CC([S-])[NH+](C)C  86 ± 2

CC1NCP(CN)S1  0
C/C=N/CP(S)CN  50 ± 2
CC(=S)NCPCN  63 ± 2
C[C@@H]1NCP[C@@H](N)S1  66 ± 2
C=CNCP(S)CN  83 ± 2
C/C=[NH+]/CP([S-])CN  103 ± 2
CC1NC[NH2+]C[P-]S1  166 ± 2

CCC(C=N)CC=O  0
N=CCCCCC=O  5 ± 2
N[C@@H]1CC[C@@H]1CC=O  37 ± 2
N[C@@H]1CC[C@@H]1/C=C/O  76 ± 2

C[SiH2]N(C)COC(C)=O  0
CC1OCN(C)C[SiH2]O1  37 ± 3
CC(=O)OCN(C)C[SiH3]  126 ± 3
CN1CO[C@@](C)(O)[C@@H]1[SiH3]  161 ± 3
CC(=O)OC[NH+](C)C[SiH2-]  319 ± 3

COC(C=C=O)=C(C)C  0
C=C(C)C(=C=CO)OC  80 ± 2
COC(O)=C=C=C(C)C  99 ± 2
COC(C#CO)=C(C)C  125 ± 2

C[C@@H](N)[C@@H](O)[C@](C)(N)F  0
C[C@@H](F)N[C@H](O)[C@@H](C)N  12 ± 3
C[C@@H](N)[C@@H](O)[C@@H](C)NF  215 ± 3

CC(F)(F)C1(F)OCCN1[SiH3]  0
CC(F)(F)/C(F)=N/CCO[SiH3]  22 ± 3
CC(F)(F)C([SiH2]F)N1CCO1  114 ± 3
CC(F)(F)C(F)([SiH3])N1CCO1  330 ± 3

CC1=C(C)N(C)CC(O)O1  0
CC(=O)C(C)N(C)CC=O  21 ± 3
CC(=O)C(C)N(C)/C=C/O  49 ± 3
C=C(O)C(C)N(C)CC=O  65 ± 3

CC(C=O)C=O  0
CO/C=C/C=O  45 ± 1
COCC=C=O  82 ± 1
O/C=C\C1CO1  104 ± 1
COC1C=CO1  162 ± 1

N#C[C@@]12C[C@H](O)C[C@@H](CN1)O2  0
N#CC1=NC[C@@H](O)C[C@@H](O)C1  25 ± 3
N#CC1=C[C@H](O)C[C@H](O)CN1  28 ± 3
C[C@]1(C#N)NC[C@H](CC=O)O1  29 ± 3
N#C[C@@]1(O)C[C@H](O)CC=CN1  31 ± 3
N#C[C@@]1(O)C[C@H](O)C=CCN1  50 ± 3